Easiest reactions found, calculated (electronic energies, gas phase; reactants and products apart; closed-shell steps only; machine-learned potential)

C#CNCCO
→ C=C=N.C=CO: Ea = 51.9 ± 0.4 kcal/mol; reaction energy 1.3 ± 0.4 kcal/mol
→ C=C1NCCO1: Ea = 52.9 ± 0.4 kcal/mol; reaction energy -32.6 ± 0.4 kcal/mol
→ [C]1COCCN1: Ea = 53.1 ± 0.5 kcal/mol; reaction energy 2.8 ± 0.4 kcal/mol
→ C#CNC.C=O: Ea = 106.4 ± 0.4 kcal/mol; reaction energy 21.5 ± 0.4 kcal/mol

* * *

C=C1CCCNN1
→ CC(=N)CCC=N: Ea = 48.8 ± 0.6 kcal/mol; reaction energy -20.9 ± 0.5 kcal/mol
→ CC12CCCN1N2: Ea = 76.4 ± 0.6 kcal/mol; reaction energy -0.9 ± 0.5 kcal/mol
→ C=C1C[CH-]C[NH2+]N1: Ea = 77.9 ± 0.5 kcal/mol; reaction energy 74.1 ± 0.5 kcal/mol

* * *

C=NCC(=N)F.NC1CCSS1
→ C=NCC(=N)[C@@H]1C[C@H](N)SS1.F: Ea = 76.7 ± 0.8 kcal/mol; reaction energy -4.1 ± 0.8 kcal/mol

* * *

C=C(Br)C(CC)O/C=C(/C)O
→ CC/C=C(\Br)CC(C)(O)C=O: Ea = 32.7 ± 0.8 kcal/mol; reaction energy -17.6 ± 0.8 kcal/mol
→ CC/C=C(/Br)CC(C)(O)C=O: Ea = 34.7 ± 0.8 kcal/mol; reaction energy -15.7 ± 0.8 kcal/mol
→ C/C(O)=C/O/C=C(/C)Br.C=C: Ea = 63.8 ± 0.8 kcal/mol; reaction energy 24.7 ± 0.8 kcal/mol
→ Br.C#CC(CC)O/C=C(/C)O: Ea = 68.6 ± 0.8 kcal/mol; reaction energy 34.4 ± 0.8 kcal/mol
→ Br.C=C=C(CC)O/C=C(/C)O: Ea = 73.5 ± 0.8 kcal/mol; reaction energy 29.6 ± 0.8 kcal/mol

* * *

C=C(C)OC(S)Br
→ CC(C)=O.S=CBr: Ea = 27.5 ± 0.5 kcal/mol; reaction energy 1.0 ± 0.5 kcal/mol
→ C=C(C)O.S=CBr: Ea = 43.5 ± 0.5 kcal/mol; reaction energy 12.0 ± 0.5 kcal/mol
→ C=C(C)Br.O=CS: Ea = 54.2 ± 0.5 kcal/mol; reaction energy 1.9 ± 0.5 kcal/mol
→ C[C@@H]1CS[C@@H](Br)O1: Ea = 57.8 ± 2.1 kcal/mol; reaction energy -19.5 ± 0.5 kcal/mol

* * *

CCOC(=O)NC
→ CCO/C(O)=N\C: Ea = 51.3 ± 0.5 kcal/mol; reaction energy 21.3 ± 0.5 kcal/mol
→ C=C.CNC(=O)O: Ea = 51.8 ± 0.5 kcal/mol; reaction energy 17.4 ± 0.5 kcal/mol
→ CCO.CN=C=O: Ea = 55.6 ± 0.5 kcal/mol; reaction energy 26.3 ± 0.5 kcal/mol
→ CCNC.O=C=O: Ea = 76.3 ± 0.5 kcal/mol; reaction energy 2.2 ± 0.5 kcal/mol
→ CCOC(=N)OC: Ea = 82.3 ± 0.5 kcal/mol; reaction energy 24.3 ± 0.5 kcal/mol
→ CN[C@@]1(O)O[C@H]1C: Ea = 84.3 ± 0.5 kcal/mol; reaction energy 39.1 ± 0.5 kcal/mol

* * *

C=C1OC=C(C)C1=S
→ CC1=COC2=C1SC2: Ea = 44.3 ± 0.6 kcal/mol; reaction energy 22.4 ± 0.6 kcal/mol
→ C=C1S/C1=C(\C)C=O: Ea = 46.6 ± 0.6 kcal/mol; reaction energy 26.1 ± 0.6 kcal/mol
→ C=C1C=[O+]C(C)=C1[S-]: Ea = 108.8 ± 0.6 kcal/mol; reaction energy 29.8 ± 2.1 kcal/mol
→ CC1=[C-][O+]=C(C)C1=S: Ea = 119.7 ± 0.6 kcal/mol; reaction energy 60.1 ± 2.1 kcal/mol

* * *

CN/C(O)=C\O.S=C=CN1CO1
→ C/[NH+]=C(\O)C(O)/C([S-])=C/N1CO1: Ea = -4.1 ± 0.8 kcal/mol; reaction energy -35.6 ± 0.8 kcal/mol
→ CNC(=O)C(O)S/C=C\N1CO1: Ea = 4.0 ± 0.8 kcal/mol; reaction energy -59.1 ± 0.8 kcal/mol